Calculated reactions, lowest barriers found (electronic energies, gas phase; reactants and products apart; from a machine-learned potential)

reaction, reaction energy, barrier (eV)
C=[N+](C)[O-].CP(C)/C=C\C#N>>CN1CP(C)(C)(/C=C\C#N)O1,-0.24 ± 0.03,0.59 ± 0.04
C=[N+](C)[O-].CP(C)/C=C\C#N>>CN1CN=C(/C=C\P(C)C)O1,-1.01 ± 0.03,0.67 ± 0.03
C=[N+](C)[O-].CP(C)/C=C\C#N>>C=NC.CP(C)[C@@H]1O[C@@H]1C#N,-0.54 ± 0.03,2.07 ± 0.09
C=CC#N.C=[N+](C)[O-]>>CN1CC(C#N)CO1,-1.29 ± 0.02,0.39 ± 0.02
C=CC#N.C=[N+](C)[O-]>>CN1CCC(C#N)O1,-1.24 ± 0.02,0.40 ± 0.02
C=CC#N.C=[N+](C)[O-]>>C=CC1=NCN(C)O1,-1.07 ± 0.02,0.58 ± 0.02
C=[N+](C)[O-].N#C/C=C\C(=O)O>>CN1CN=C(/C=C\C(=O)O)O1,-0.98 ± 0.03,0.58 ± 0.03
C=[N+](C)[O-].N#C/C=C/c1ccc(F)cc1>>CN1C[C@@H](C#N)[C@H](c2ccc(F)cc2)O1,-1.18 ± 0.05,0.41 ± 0.05
C=[N+](C)[O-].N#C/C=C/c1ccc(F)cc1>>CN1CN=C(/C=C/c2ccc(F)cc2)O1,-1.09 ± 0.05,0.56 ± 0.05
C=[N+](C)[O-].N#C/C=C/c1ccc(F)cc1>>CN(O)Cc1cc(/C=C/C#N)ccc1F,-0.95 ± 0.05,1.51 ± 0.05
C=[N+](C)[O-].N#C/C=C\C1CCC1>>CN1C[C@@H](C2CCC2)[C@@H](C#N)O1,-1.08 ± 0.04,0.50 ± 0.04
C=[N+](C)[O-].N#C/C=C\C1CCC1>>C=[N+]([O-])CC(C=C=N)C1CCC1,0.18 ± 0.04,3.72 ± 0.04
C=[N+](C)[O-].CS(=O)(=O)/C=C/C#N>>CN1C[C@@H](C#N)[C@H](S(C)(=O)=O)O1,-1.41 ± 0.04,0.11 ± 0.04
C=[N+](C)[O-].CS(=O)(=O)/C=C/C#N>>CON(C)CS(=O)(=O)/C=C/C#N,-0.26 ± 0.04,2.98 ± 0.04
C=[N+](C)[O-].N#C/C=C\C(F)F>>CN1C[C@@H](C(F)F)[C@@H](C#N)O1,-1.24 ± 0.03,0.35 ± 0.03
C=[N+](C)[O-].N#C/C=C\C(F)F>>CN1C[C@@H](C#N)[C@@H](C(F)F)O1,-1.23 ± 0.03,0.39 ± 0.03
C=[N+](C)[O-].N#C/C=C\C(F)F>>CN1CN=C(/C=C\C(F)F)O1,-1.06 ± 0.03,0.54 ± 0.03
C=[N+](C)[O-].N#C/C=C\C(F)F>>C=[N+]([O-])CC(=N)/C=C\C(F)F,-0.28 ± 0.03,1.24 ± 0.03
C=[N+](C)[O-].N#C/C=C\C(F)F>>C[N+]1([O-])CN=C=CC1C(F)F,1.87 ± 0.04,2.28 ± 0.03
C=[N+](C)[O-].N#C/C=C/Br>>CN1C[C@@H](Br)[C@H](C#N)O1,-1.25 ± 0.03,0.45 ± 0.03
C=[N+](C)[O-].N#C/C=C/Br>>CN1CN=C(/C=C/Br)O1,-1.12 ± 0.03,0.50 ± 0.03